Isomers, calculated energies in kcal/mol (gas phase, electronic energies; best shapes found; machine-learned potential, ±0.4 kcal/mol)

C=C1CCCC/C(=C\O)O1  0.0
C=C(C)OC1=COC(C)C1  6.0
C=C(C)O[C@@]1(C=O)C[C@@H]1C  9.7
C=CC/C(=C\O)OC(=C)C  16.7

COCN=C=C[N+]#N  0.0
COCNC#C[N+]#N  21.0
C[OH+]CN=C=C=[N+]=[N-]  35.9